Isomers, calculated energies in eV (gas phase, no zero-point energy; best shapes found; from a machine-learned potential, ±0.03 eV)

C=C[SiH](C)C  0.00
C[Si]1(C)CC1  0.35
CC=[Si](C)C  0.83
C=[Si](C)CC  0.86

CC(=O)C(=O)C(=O)C=N  0.00
CC(=O)C(=O)C1=CNO1  2.23
CC(=O)C(=O)C1[C]NO1  3.74

CSB1NCC(C)=C1O  0.00
COC1=C(C)CNB1S  0.40
CO/C=C(\C)CNB=S  1.15
CO/C=C(\C)CN=BS  1.91

N=NSC(=C=O)C(=S)Br  0.00
O=C=C(NN=S)C(=S)Br  0.34
O=C=C1SN[N-][S+]=C1Br  1.02
O=C=C=C(Br)SN1NS1  2.18